Lowest calculated barriers found (gas phase, electronic energies; products apart; machine-learned potential, ±0.6 kcal/mol)

**CC1=C=C(O)SSC1**

| product | barrier (kcal/mol) | reaction energy (kcal/mol) |
|---|---|---|
| CC1=CC(=O)SSC1 | 25.4 | -44.2 |
| C=S.CC#CC(O)=S | 32.7 | 20.8 |
| CC(=C=C=O)CSS | 42.1 | -6.5 |
| C/C(C#CO)=C/SS | 56.2 | 10.4 |